Easiest reactions found, calculated (gas phase, no zero-point energy; products apart, ions in contact)

{
 "reactant": "C[C@]1(Br)C(=S)[C@H]2N[C@H]21",
 "reactions_kcal_mol": [
  {
   "product": "CC1(Br)C=[NH+]C=C1[S-]",
   "barrier": 22.9,
   "reaction_energy": -17.6,
   "error": 2.1,
   "type": "ring opening"
  },
  {
   "product": "C/C(Br)=C/NC=C=S",
   "barrier": 27.5,
   "reaction_energy": -4.2,
   "error": 0.6
  },
  {
   "product": "Br.C=C1C(=S)[C@H]2N[C@@H]12",
   "barrier": 47.8,
   "reaction_energy": 23.5,
   "error": 0.6,
   "type": "loss of hydrogen bromide"
  },
  {
   "product": "C/C(Br)=C(/S)C1C=N1",
   "barrier": 51.1,
   "reaction_energy": 8.9,
   "error": 0.6
  }
 ]
}


{
 "reactant": "COC[N+]#CC1=CC1",
 "reactions_kcal_mol": [
  {
   "product": "C=O.C=[N+]=CC1=CC1",
   "barrier": 29.8,
   "reaction_energy": 9.6,
   "error": 0.6,
   "type": "loss of formaldehyde"
  },
  {
   "product": "C[O+]1CN=C1C1=CC1",
   "barrier": 32.7,
   "reaction_energy": 27.4,
   "error": 0.6,
   "type": "ring closure (ring of 4)"
  },
  {
   "product": "C=O.C[N+]#CC1=CC1",
   "barrier": 59.2,
   "reaction_energy": -1.5,
   "error": 0.6,
   "type": "loss of formaldehyde"
  },
  {
   "product": "C/[O+]=C\\N=C/C1=CC1",
   "barrier": 60.0,
   "reaction_energy": -9.5,
   "error": 0.6,
   "type": "[1,3] hydrogen shift"
  },
  {
   "product": "C/[O+]=C/N=C=C1CC1",
   "barrier": 62.1,
   "reaction_energy": -16.6,
   "error": 0.6,
   "type": "[1,5] hydrogen shift"
  },
  {
   "product": "C=O.C=[N+]=C1[C@@H]2C[C@H]12",
   "barrier": 72.4,
   "reaction_energy": -2.9,
   "error": 2.1,
   "type": "loss of formaldehyde"
  },
  {
   "product": "COC[NH+]=C=C1C=C1",
   "barrier": 84.7,
   "reaction_energy": 6.5,
   "error": 0.6,
   "type": "[1,5] hydrogen shift"
  }
 ]
}